Calculated reactions (gas phase, electronic energies; relative to the pair in contact)

O=[N+]([O-])[O:2][CH2:1]C1CC1.O[O-:3] → O[O:3][CH2:1]C1CC1.[O-][N+]([O-])=[O:2] (substitution at carbon): broken C1–O2; formed C1–O3; barrier 35 ± 3 kJ/mol


O=[N+:3]([O-])[O:2][CH2:1]Oc1ccccc1.O[O-:4] → O=[N:3][O-].O[OH:4].c1ccc(O[CH:1]=[O:2])cc1 (fragmentation): broken C1–H5, O2–N3; formed H5–O4; barrier 28 ± 4 kJ/mol

O=[N+]([O-])[O:2][CH2:1]Oc1ccccc1.O[O-:3] → O[O:3][CH2:1]Oc1ccccc1.[O-][N+]([O-])=[O:2] (substitution at carbon): broken C1–O2; formed C1–O3; barrier 50 ± 4 kJ/mol


O=[N+:3]([O-])[O:2][CH2:1]F.O[O-:4] → F[CH:1]=[O:2].O=[N:3][O-].O[OH:4] (fragmentation): broken C1–H5, O2–N3; formed H5–O4; barrier 20 ± 2 kJ/mol

O=[N+]([O-])[O:2][CH2:1]F.O[O-:3] → O[O:3][CH2:1]F.[O-][N+]([O-])=[O:2] (substitution at carbon): broken C1–O2; formed C1–O3; barrier 41 ± 2 kJ/mol


N#Cc1ccc([CH2:1][O:2][N+:3](=O)[O-])cc1.[OH-:4] → N#Cc1ccc([CH:1]=[O:2])cc1.O=[N:3][O-].[OH2:4] (loss of water): broken C1–H5, O2–N3; formed H5–O4; barrier 7 ± 4 kJ/mol

N#Cc1ccc([CH2:1][O:2][N+](=O)[O-])cc1.[OH-:3] → N#Cc1ccc([CH2:1][OH:3])cc1.[O-][N+]([O-])=[O:2] (substitution at carbon): broken C1–O2; formed C1–O3; barrier 39 ± 4 kJ/mol


C[S-:3].N#CCC[O:1][N+:2](=O)[O-] → C[S:3][N+:2](=O)[O-].N#CCC[O-:1] (substitution at nitrogen): broken O1–N2; formed N2–S3; barrier 42 ± 3 kJ/mol

C[S-:3].N#CC[CH2:1][O:2][N+](=O)[O-] → C[S:3][CH2:1]CC#N.[O-][N+]([O-])=[O:2] (substitution at carbon): broken C1–O2; formed C1–S3; barrier 52 ± 3 kJ/mol

C[S-:4].N#C[CH2:3][CH2:1][O:2][N+](=O)[O-] → C[SH:4].N#C[CH:3]=[CH2:1].[O-][N+]([O-])=[O:2] (loss of methanethiol): broken C1–O2, C3–H5; formed H5–S4; barrier 59 ± 3 kJ/mol

C[S-:3].N#CCC[O:1][N+:2](=O)[O-] → C[S:3][O:1]CCC#N.O=[N:2][O-] (substitution at oxygen): broken O1–N2; formed O1–S3; barrier 80 ± 3 kJ/mol


C[S-:3].O=C[CH2:1][O:2][N+](=O)[O-] → C[S:3][CH2:1]C=O.[O-][N+]([O-])=[O:2] (substitution at carbon): broken C1–O2; formed C1–S3; barrier 24 ± 3 kJ/mol

C[S-:4].O=C[CH2:1][O:2][N+:3](=O)[O-] → C[SH:4].O=C[CH:1]=[O:2].O=[N:3][O-] (loss of methanethiol): broken C1–H5, O2–N3; formed H5–S4; barrier 51 ± 3 kJ/mol

O=CC[O:1][N+:2](=O)[O-:3].[S-][CH3:4] → O=CC[O-:1].O=[N:2][OH:3].S=[CH2:4] (fragmentation): broken O1–N2, C4–H5; formed O3–H5; barrier 154 ± 9 kJ/mol